Lowest calculated barriers found (gas phase, no zero-point energy; reactants and products apart; closed-shell steps only)

# CC1=CSC1(C)CBr
→ C/C(C=S)=C(\C)CBr: ΔE = -2 ± 2 kJ/mol, activation energy 117 ± 2 kJ/mol  (ring opening)
→ C=C(CBr)C(C)C=S: ΔE = 26 ± 2 kJ/mol, activation energy 324 ± 2 kJ/mol

---

# COC(=O)C/C(N)=N\S
→ COC1(O)CC(N)=NS1: ΔE = 28 ± 3 kJ/mol, activation energy 172 ± 3 kJ/mol
→ COC(=O)CC(=N)NS: ΔE = 3 ± 3 kJ/mol, activation energy 191 ± 3 kJ/mol  ([1,3] hydrogen shift)
→ COC(=O)C/C(N)=[NH+]\[S-]: ΔE = 18 ± 3 kJ/mol, activation energy 191 ± 3 kJ/mol  ([1,2] hydrogen shift)
→ COC1(O)CC(=N)N1S: ΔE = 113 ± 3 kJ/mol, activation energy 280 ± 3 kJ/mol
→ CO.O=C1C/C(=N\S)N1: ΔE = 132 ± 3 kJ/mol, activation energy 280 ± 3 kJ/mol  (loss of methanol)
→ C=C(N)N=S.COC=O: ΔE = 215 ± 9 kJ/mol, activation energy 288 ± 3 kJ/mol
→ CO[C@H]1C[C@](N)(N=S)O1: ΔE = 228 ± 9 kJ/mol, activation energy 347 ± 9 kJ/mol
→ COC(C)=O.N=C=NS: ΔE = 115 ± 3 kJ/mol, activation energy 395 ± 3 kJ/mol

---

# COC(F)C(=O)OCN
→ C=N.COC(F)C(=O)O: ΔE = 85 ± 3 kJ/mol, activation energy 111 ± 3 kJ/mol
→ C=O.COC(F)C(N)=O: ΔE = 62 ± 3 kJ/mol, activation energy 206 ± 3 kJ/mol  (loss of formaldehyde)
→ CO/C(F)=C(\O)OCN: ΔE = 129 ± 3 kJ/mol, activation energy 327 ± 3 kJ/mol  ([1,3] hydrogen shift)
→ C=O.NCO/C(O)=C\F: ΔE = 193 ± 3 kJ/mol, activation energy 329 ± 3 kJ/mol  (loss of formaldehyde)
→ NCO.O=C1COC1F: ΔE = 156 ± 3 kJ/mol, activation energy 377 ± 3 kJ/mol

---

# C=C1CC(C)(C(C)(C)C)NN1
→ C=C1CC(C)=NN1.CC(C)C: ΔE = 24 ± 3 kJ/mol, activation energy 401 ± 3 kJ/mol

---

# NC1=C2CCOC2ON1
→ N=C(N)C1CCOC1=O: ΔE = -301 ± 3 kJ/mol, activation energy 142 ± 9 kJ/mol
→ NC1NOC=C1CC=O: ΔE = -7 ± 3 kJ/mol, activation energy 251 ± 3 kJ/mol
→ C=CC1=C(N)NOC1O: ΔE = -23 ± 3 kJ/mol, activation energy 360 ± 3 kJ/mol

---

# C=NC(C)=C=S.O=C(Br)C#CO
→ C=N/C(C)=C(/S)C(=C=O)C(=O)Br: ΔE = -280 ± 4 kJ/mol, activation energy 31 ± 4 kJ/mol  (addition)
→ CC1=NCC(C(=O)Br)=C(O)C1=S: ΔE = -389 ± 4 kJ/mol, activation energy 41 ± 4 kJ/mol  ([4+2] cycloaddition)
→ CC1=NCOC(Br)(C#CO)C1=S: ΔE = -128 ± 4 kJ/mol, activation energy 119 ± 4 kJ/mol  ([4+2] cycloaddition)

---

# C=C(S)C(O)S.N=CPN
→ NP[C@H](N)CC(=S)[C@H](O)S: ΔE = -100 ± 3 kJ/mol, activation energy 54 ± 3 kJ/mol  (addition)
→ C=C(S)[C@H](S)O[C@@H](N)PN: ΔE = -57 ± 3 kJ/mol, activation energy 112 ± 3 kJ/mol  (addition)
→ NPC(N)C/C(S)=C(/O)S: ΔE = -105 ± 3 kJ/mol, activation energy 115 ± 3 kJ/mol  (addition)
→ NPCNCC(=S)C(O)S: ΔE = -68 ± 3 kJ/mol, activation energy 118 ± 3 kJ/mol  (addition)

---

# O=C=C1CC(Cl)C1
→ O=C=C1CC1CCl: ΔE = 36 ± 2 kJ/mol, activation energy 247 ± 2 kJ/mol
→ O=C(Cl)[C@@]12C[C@@H]1C2: ΔE = 10 ± 2 kJ/mol, activation energy 257 ± 2 kJ/mol
→ Cl.O=C=C1C=CC1: ΔE = 93 ± 2 kJ/mol, activation energy 268 ± 2 kJ/mol  (loss of hydrogen chloride)
→ ClC1CC#COC1: ΔE = 234 ± 2 kJ/mol, activation energy 355 ± 2 kJ/mol  ([1,3] shift of a group)

---

# C=C=C1OC=C1F
→ C=C=C=C(F)C=O: ΔE = -109 ± 2 kJ/mol, activation energy 99 ± 2 kJ/mol  (ring opening)
→ C#CC1=C(F)CO1: ΔE = -19 ± 2 kJ/mol, activation energy 329 ± 3 kJ/mol  ([1,5] hydrogen shift)

---

# C[C@H](C(O)=S)[C@@H](N)O
→ CC(C=O)C(O)=S.N: ΔE = 52 ± 2 kJ/mol, activation energy 144 ± 2 kJ/mol  (loss of ammonia)
→ CC(C=N)C(O)=S.O: ΔE = 58 ± 2 kJ/mol, activation energy 240 ± 2 kJ/mol  (loss of water)

---

# CC1N=C1C=O
→ CC=[N+]=C=C[O-]: ΔE = 24 ± 2 kJ/mol, activation energy 199 ± 2 kJ/mol  (ring opening)
→ C=CN=C=CO: ΔE = 19 ± 2 kJ/mol, activation energy 200 ± 2 kJ/mol
→ CCC#N.[C-]#[O+]: ΔE = -187 ± 2 kJ/mol, activation energy 222 ± 2 kJ/mol  (loss of carbon monoxide)
→ CC=C=N.[C-]#[O+]: ΔE = -72 ± 2 kJ/mol, activation energy 259 ± 2 kJ/mol  (loss of carbon monoxide)

---

# C=C=C1C(C)CCN1C
→ C=CCCN(C)C#CC: ΔE = 101 ± 3 kJ/mol, activation energy 247 ± 3 kJ/mol
→ C=C/C(=N\C)C(C)C=C: ΔE = 5 ± 3 kJ/mol, activation energy 323 ± 9 kJ/mol